Retro-[3+2] cycloaddition, calculated (gas phase, no zero-point energy; products apart; closed-shell steps only)

barrier, reaction energy in kJ/mol
- S=C1OC2CNCP2S1 → O=C=S.S=P1=CCNC1: 144 ± 3, 14 ± 3
- COC1N=C=C(N)O1 → COC=O.N#C[C]N: 195 ± 9, -44 ± 2
- C=C(OC)[C@@]12CO[C@@H]1P2N → C=C(OC)C1=P(N)=C1.C=O: 274 ± 3, 55 ± 3
- CN1NCC(N)C1=O → C/N=C(\[O-])C=[NH2+].C=N: 298 ± 2, 161 ± 2